Lowest calculated barriers found (gas phase, no zero-point energy; products apart; closed-shell steps only; from a machine-learned potential)

{"reactant": "C=C1CCC(OC)C1", "reactions_kcal_mol": [{"product": "C=C1C=CCC1.CO", "barrier": 64, "reaction_energy": 13, "error": 1, "type": "loss of methanol"}, {"product": "CO[C@@]12CC[C@]1(C)C2", "barrier": 77, "reaction_energy": 26, "error": 1}, {"product": "C=C(CC)CCC=O", "barrier": 90, "reaction_energy": -4, "error": 1}, {"product": "C=C1CCCC1.C=O", "barrier": 91, "reaction_energy": 12, "error": 2, "type": "loss of formaldehyde"}, {"product": "C[C@@]12CC[C@@H](C1)OC2", "barrier": 92, "reaction_energy": -17, "error": 1}]}